Calculated reactions (electronic energies, gas phase; relative to separate molecules; closed-shell steps only; from a machine-learned potential)

reactant: COC1=CNS1.O=C1NNC(=S)O1
product: COC1=[S+]NC1.[O-]c1n[nH]c(=S)o1
barrier: 0.80 ± 0.04 eV

reactant: COC1=CNS1.O=C1NNC(=S)O1
product: COC1=CN(C(=O)NNC(O)=S)S1
barrier: 1.04 ± 0.04 eV

* * *

reactant: CC/C(C)=C\OCC=N
product: C=C=N.CCC(C)C=O
barrier: 2.63 ± 0.03 eV

reactant: CC/C(C)=C\OCC=N
product: CC/C(C)=C\O/C=C/N
barrier: 2.92 ± 0.03 eV

reactant: CC/C(C)=C\OCC=N
product: CCC1(C)[CH-][OH+]CC=N1
barrier: 4.31 ± 0.03 eV

* * *

reactant: CCC1(O)CO1.N/N=C\NO
product: CCC(=O)CO.N/N=C\[NH2+][O-]
barrier: 0.23 ± 0.03 eV

* * *

reactant: CC[C@H]1C(=O)[C@@]1(F)CC
product: CC/C=C(/F)CC.[C-]#[O+]
barrier: 1.30 ± 0.03 eV

reactant: CC[C@H]1C(=O)[C@@]1(F)CC
product: C/C=C1\C(=O)C1CC.F
barrier: 2.91 ± 0.03 eV

reactant: CC[C@H]1C(=O)[C@@]1(F)CC
product: CCC1=C(O)C1(F)CC
barrier: 3.33 ± 0.03 eV

* * *

reactant: C=C1C=NC1
product: C=C=CN=C
barrier: 1.74 ± 0.02 eV

reactant: C=C1C=NC1
product: C=C1C=[NH+][CH-]1
barrier: 3.42 ± 0.02 eV

reactant: C=C1C=NC1
product: [C-]#[N+]CC=C
barrier: 3.49 ± 0.02 eV

reactant: C=C1C=NC1
product: C1=N[C@H]2C[C@@H]12
barrier: 3.50 ± 0.09 eV

reactant: C=C1C=NC1
product: CC1=CN=C1
barrier: 3.94 ± 0.02 eV

* * *

reactant: COCC1C[O+]1C(C)=O
product: C=C(O)[O+]1CC1COC
barrier: 3.88 ± 0.02 eV